Lowest calculated barriers found (gas phase, electronic energies; products apart; closed-shell steps only; from a machine-learned potential, ±0.8 kcal/mol)

reaction, reaction energy, barrier (kcal/mol)
O=C(F)/C(F)=C1\CCS1 -> O/C(F)=C(/F)C1=CCS1 | 30.2 | 46.1
COC(=O)O/N=C(/C)CF -> C/C(CF)=[N+](\C)[O-].O=C=O | -3.5 | 66.5
COC(=O)O/N=C(/C)CF -> C/C(=C\F)N=O.COC=O | 38.6 | 78.2
C[C@@]1(N)NO[C@@H](Cl)C1=O -> CC(=N)N.O=CCl.[C-]#[O+] | -25.3 | 27.5
C=N[C@@H](C)SC(=C)[C@@H](O)CO -> C/C=N/CCC(=S)C(O)CO | -12.2 | 20.8
C=N[C@@H](C)SC(=C)[C@@H](O)CO -> C/C=N\CCC(=S)C(O)CO | -4.9 | 24.6
C=N[C@@H](C)SC(=C)[C@@H](O)CO -> C=CN=C.CC(=S)C(O)CO | 16.0 | 43.7
C=N[C@@H](C)SC(=C)[C@@H](O)CO -> CC1=NCC[C@H]([C@@H](O)CO)S1 | -28.7 | 57.8
C=N[C@@H](C)SC(=C)[C@@H](O)CO -> C=N[C@@H](C)S[C@@H]1COC[C@@H]1O | -5.7 | 73.8
C=N[C@@H](C)SC(=C)[C@@H](O)CO -> C=NC(C)SC(=C)C(=C)O.O | 6.6 | 78.1